Calculated reaction energies (electronic energies, gas phase; reactants and products apart; closed-shell steps only; from a machine-learned potential, ±0.6 kcal/mol)

reactant: CC#CC(N)(N)C(=S)CF
product: C=C=C1C(N)(N)C1(S)CF
reaction energy: 15.3 kcal/mol

reactant: CC#CC(N)(N)C(=S)CF
product: C=C=[C-]C(N)([NH3+])C(=S)CF
reaction energy: 40.9 kcal/mol

reactant: CC#CC(N)(N)C(=S)CF
product: CC#CC(N)(N)/C(S)=C\F
reaction energy: 4.2 kcal/mol

reactant: CC#CC(N)(N)C(=S)CF
product: C#CC.N=C(N)C(=S)CF
reaction energy: 7.0 kcal/mol

reactant: CC#CC(N)(N)C(=S)CF
product: C=C=C=C(N)N.FCC=S
reaction energy: 26.9 kcal/mol

* * *

reactant: CPC(C)S.OC1C=C1CS
product: C[C@@H](S)P(C)[C@@H]1[C@@H](O)[C@H]1CS
reaction energy: -50.4 kcal/mol

* * *

reactant: CC1N=C(C(C)C)CN1
product: C/C=N/C(C=N)C(C)C
reaction energy: 14.3 kcal/mol

reactant: CC1N=C(C(C)C)CN1
product: CC(C)=C1CNC(C)N1
reaction energy: 7.0 kcal/mol

reactant: CC1N=C(C(C)C)CN1
product: C=NC(C)/N=C/C(C)C
reaction energy: 20.1 kcal/mol

* * *

reactant: C=C(C)[C@@]1(F)C[C@H]1N
product: CC(C)=C(F)CC=N
reaction energy: -15.3 kcal/mol

reactant: C=C(C)[C@@]1(F)C[C@H]1N
product: C=C(C)C1=CC1N.F
reaction energy: 29.5 kcal/mol

reactant: C=C(C)[C@@]1(F)C[C@H]1N
product: C=C(C)C1=C(N)C1.F
reaction energy: 24.8 kcal/mol

reactant: C=C(C)[C@@]1(F)C[C@H]1N
product: CC(C)=C(F)C[C]N
reaction energy: 17.8 kcal/mol